Calculated barriers (gas phase, no zero-point energy; closed-shell steps only; machine-learned potential)

Start: C=C(F)CCC(C)Br
1. Br.C=CCCC(=C)F; activation energy 2.25 ± 0.02 eV  (loss of hydrogen bromide)
2. Br.C=C(F)C/C=C/C; activation energy 2.39 ± 0.03 eV  (loss of hydrogen bromide)
3. Br.C=C(F)C/C=C\C; activation energy 2.46 ± 0.02 eV  (loss of hydrogen bromide)
4. C=C(C)Br.C=C(C)F; activation energy 2.67 ± 0.02 eV
5. C=C(F)CCCCBr; activation energy 3.14 ± 0.03 eV
6. C=C=CCC(C)Br.F; activation energy 3.28 ± 0.02 eV  (loss of hydrogen fluoride)
7. C#CCCC(C)Br.F; activation energy 3.31 ± 0.02 eV  (loss of hydrogen fluoride)
8. C[C@@]1(F)CC[C@@H](Br)C1; activation energy 4.04 ± 0.03 eV

* * *

Start: C=C[C@@H]([C@@H](C)O)N(C)C
1. C/C=C/N(C)C.CC=O; activation energy 2.06 ± 0.03 eV  (loss of acetaldehyde)
2. C/C=C\C(C)O.C=NC; activation energy 2.85 ± 0.03 eV
3. C[C@H]1O[C@H](C)C1N(C)C; activation energy 3.18 ± 0.03 eV
4. C=C/C(=C/C)N(C)C.O; activation energy 3.22 ± 0.03 eV  (loss of water)
5. C[C@H]1OCC[C@@H]1N(C)C; activation energy 3.24 ± 0.03 eV
6. C=CCN(C)C.CC=O; activation energy 3.97 ± 0.03 eV  (loss of acetaldehyde)

* * *

Start: CC(C)[C@@H](C=S)C[C@H](C)Br
1. C=CC.CC(Br)C/C=C/S; activation energy 2.07 ± 0.03 eV  (loss of propene)
2. Br.C/C=C/C(C=S)C(C)C; activation energy 2.29 ± 0.03 eV  (loss of hydrogen bromide)
3. Br.C=CCC(C=S)C(C)C; activation energy 2.41 ± 0.03 eV  (loss of hydrogen bromide)
4. CC(C)C1[CH-][SH+]CC(Br)C1; activation energy 2.79 ± 0.09 eV
5. CC(C)C(C=S)CCCBr; activation energy 3.07 ± 0.03 eV
6. C=C(C=S)C(C)C.CCBr; activation energy 4.15 ± 0.03 eV

* * *

Start: N[C@@H]1CN2C[C@H]2O1
1. N=CCN1CC1O; activation energy 2.51 ± 0.02 eV
2. NC1CN=CCO1; activation energy 2.52 ± 0.09 eV
3. C[C@@H]1N=C[C@@H](N)O1; activation energy 2.63 ± 0.02 eV
4. C=CN=C.NC=O; activation energy 3.19 ± 0.09 eV
5. C1=CN2CC2O1.N; activation energy 3.22 ± 0.02 eV  (loss of ammonia)
6. NC(O)CN1C=C1; activation energy 3.60 ± 0.02 eV
7. CN1CC1OC=N; activation energy 4.39 ± 0.02 eV

* * *

Start: C=C(C)/C=N\Cl
1. CC1(CCl)C=N1; activation energy 2.20 ± 0.09 eV
2. C=C(C)C#N.Cl; activation energy 2.60 ± 0.02 eV  (loss of hydrogen chloride)
3. CC1=CN(Cl)C1; activation energy 2.69 ± 0.02 eV  (ring closure (ring of 4))

* * *

Start: C[C@@]12O[C@]1(Br)CC2=S
1. CC1=C([S-])CC(Br)=[O+]1; activation energy 0.86 ± 0.09 eV  (ring opening)
2. C=C1C(=S)CC1(O)Br; activation energy 2.44 ± 0.02 eV
3. CC1(O)C(=S)C=C1Br; activation energy 2.71 ± 0.02 eV